Calculated reaction energies (gas phase, electronic energies; reactants and products apart; closed-shell steps only)

From C=C(O)C(C)=C(CC)CC
1. C=C1OC1(C)C(CC)CC; ΔE = 16.8 ± 0.4 kcal/mol

From C[C@@H]1C(C[SiH3])[C@H]1C
1. C=CC(CC)C[SiH3]; ΔE = -3.8 ± 0.5 kcal/mol

From CCCC[C@@H](Cl)[C@H](C)CC
1. CCCC/C=C(/C)CC.Cl; ΔE = 18.7 ± 0.7 kcal/mol
2. CCCC[C@H](C)[C@@H](Cl)CC; ΔE = -0.4 ± 0.7 kcal/mol

From O=C1COC1Cl.O=C=NC(=O)F
1. N=C=O.O=C(F)OC1=C(Cl)OC1; ΔE = 14.6 ± 0.8 kcal/mol
2. N#CO.O=C(F)C1(Cl)OCC1=O; ΔE = 25.1 ± 0.8 kcal/mol

From CN=C=CC(N)OC
1. C/N=C/C=C/N.C=O; ΔE = -0.5 ± 0.6 kcal/mol
2. CN=C=CC=N.CO; ΔE = 13.1 ± 0.6 kcal/mol
3. CO[C@@H](N)[C@@H](C)C#N; ΔE = -32.9 ± 0.6 kcal/mol
4. C#CN(C)C(N)OC; ΔE = 14.9 ± 0.6 kcal/mol
5. C=C=NC.COC=N; ΔE = 10.6 ± 0.6 kcal/mol

From C/C(O)=C/Cl.FC1=C(S)C1
1. CC(=O)[C@@H](Cl)[C@@]1(F)C[C@@H]1S; ΔE = -58.9 ± 0.7 kcal/mol
2. CC(=O)[C@@H](Cl)[C@@]1(S)C[C@@H]1F; ΔE = -58.5 ± 0.7 kcal/mol
3. C[C@@](O)(CCl)[C@]1(F)CC1=S; ΔE = -40.7 ± 0.7 kcal/mol
4. C/C(=C/Cl)O[C@@]1(F)C[C@@H]1S; ΔE = -40.8 ± 0.7 kcal/mol

From CC1=C[SiH]1Cl.OCC1CO1
1. C=C(C)[Si@@H](Cl)OC[C@H]1CO1; ΔE = -66.5 ± 0.7 kcal/mol
2. C[C@@]1(OC[C@@H]2CO2)C[Si@H]1Cl; ΔE = -11.5 ± 0.7 kcal/mol

From ONC1=C(O)N=C=C1
1. N#C/C=C(\[C]O)NO; ΔE = -12.7 ± 2.1 kcal/mol
2. [O-]C1=C(NO)C=C=[NH+]1; ΔE = -34.5 ± 2.1 kcal/mol
3. [O-]/[NH+]=C1/C=CN=C1O; ΔE = -66.5 ± 2.1 kcal/mol
4. O[N-]C1C=C=[N+]=C1O; ΔE = 9.3 ± 2.1 kcal/mol

From CCOC(=S)CCl
1. C=C.O=C(S)CCl; ΔE = 16.7 ± 0.5 kcal/mol
2. CCSC(=O)CCl; ΔE = -10.7 ± 0.5 kcal/mol
3. CCO/C(S)=C\Cl; ΔE = 16.2 ± 0.5 kcal/mol
4. C=C(OCC)SCl; ΔE = 16.7 ± 0.5 kcal/mol
5. C=C.OC(=S)CCl; ΔE = 19.5 ± 0.5 kcal/mol
6. CC=O.S=CCCl; ΔE = 22.1 ± 0.5 kcal/mol
7. CCO.S=C=CCl; ΔE = 38.9 ± 0.5 kcal/mol
8. CC=O.S[C]CCl; ΔE = 62.8 ± 0.5 kcal/mol

From C=CC1(C(=C)OC)CCC1=O
1. C=C=O.C=CC(=C)C(=C)OC; ΔE = 21.8 ± 0.5 kcal/mol
2. C=C[C@@]12C[C@]1(OC)CCC2=O; ΔE = -12.1 ± 0.4 kcal/mol
3. C=C(OC)/C(=C/C)CC=C=O; ΔE = -0.4 ± 0.4 kcal/mol
4. C=CC(=O)/C(=C\C)C(=C)OC; ΔE = -5.0 ± 0.4 kcal/mol

From C#CC(C)(S)C(C)=O
1. C#C[C@@]1(C)S[C@@]1(C)O; ΔE = 6.0 ± 0.6 kcal/mol
2. C=C1SC1(C)C(C)=O; ΔE = -13.9 ± 0.6 kcal/mol
3. C=C=C(C)S.C=C=O; ΔE = 24.9 ± 0.6 kcal/mol
4. CC1(C)OC=C=C1S; ΔE = 26.0 ± 0.6 kcal/mol
5. C#CC(C)(S)C(=C)O; ΔE = 12.0 ± 0.6 kcal/mol

From C=CSC(N)=S
1. C=CSC(=N)S; ΔE = 11.8 ± 0.4 kcal/mol
2. C/C=[S+]\C(=N)[S-]; ΔE = 31.2 ± 0.4 kcal/mol
3. N[C@@]12SC[C@@H]1S2; ΔE = 17.4 ± 0.4 kcal/mol
4. C=CS.N=C=S; ΔE = 17.4 ± 0.4 kcal/mol
5. C#C.NC(=S)S; ΔE = 38.6 ± 0.4 kcal/mol
6. C=C.N=C1SS1; ΔE = 38.3 ± 0.4 kcal/mol